Calculated reactions, lowest barriers found (gas phase, no zero-point energy; reactants and products apart; closed-shell steps only; from a machine-learned potential)

Start: CNC1=C(N)CC=CC1=S

| product | barrier (kcal/mol) | reaction energy (kcal/mol) | kind |
|---|---|---|---|
| C/[NH+]=C1/C([S-])=CC=CC1N | 46.0 ± 0.7 | 19.6 ± 0.7 | [1,2] hydrogen shift |
| C/[NH+]=C1/C(N)=CCC=C1[S-] | 49.8 ± 0.7 | 24.1 ± 0.7 | [1,2] hydrogen shift |
| C/[NH+]=C1\C([S-])=CC=CC1N | 54.3 ± 0.7 | 25.9 ± 0.7 | [1,2] hydrogen shift |
| CNC1=C(S)C=CCC1=N | 68.7 ± 0.7 | 13.1 ± 0.7 | [1,5] hydrogen shift |
| C.N=C1CC=CC(=S)C1=N | 73.7 ± 2.1 | 21.9 ± 0.7 | loss of methane |

* * *

Start: C/N=N\[C@@]1(C)[C@@H](C)[C@H]1ON

| product | barrier (kcal/mol) | reaction energy (kcal/mol) | kind |
|---|---|---|---|
| C=N/N=C(\C)C(C)CON | 57.5 ± 0.7 | -27.5 ± 0.7 |  |
| C.C=N/N=C1\[C@H](ON)[C@@H]1C | 82.5 ± 0.7 | 19.2 ± 0.7 | loss of methane |
| C.C=N/N=C1/[C@H](ON)[C@@H]1C | 84.0 ± 0.7 | 19.3 ± 0.7 | loss of methane |

* * *

Start: CC1C=C=NCOP1

| product | barrier (kcal/mol) | reaction energy (kcal/mol) | kind |
|---|---|---|---|
| CC1C=[C-][NH+]2COP12 | 40.1 ± 0.6 | 26.6 ± 0.6 |  |
| C=N/C=C/C(C)P=O | 41.6 ± 0.6 | -18.2 ± 0.6 |  |

* * *

Start: C[C@H](S)[C@@]1(N)CC[C@@H]1Cl

| product | barrier (kcal/mol) | reaction energy (kcal/mol) | kind |
|---|---|---|---|
| CC[C@H](Cl)C(=N)[C@H](C)S | 60.5 ± 2.1 | -6.2 ± 0.6 |  |
| C[C@H](S)[C@]1(N)C=CC1.Cl | 63.0 ± 0.6 | 26.1 ± 0.6 | loss of hydrogen chloride |
| C[C@H](S)C1=CC[C@@H]1Cl.N | 71.4 ± 0.6 | 21.2 ± 0.6 | loss of ammonia |
| C/C(S)=C1\CCC1Cl.N | 71.8 ± 0.7 | 17.4 ± 0.6 | loss of ammonia |
| CC=S.N[C@@H]1CC[C@@H]1Cl | 79.3 ± 0.7 | 26.7 ± 0.6 |  |
| CC(S)C(=N)CCCCl | 85.6 ± 0.6 | -7.3 ± 0.6 |  |

* * *

Start: CC(=C=N)[C@H](C)[C@@H](C)C=O

| product | barrier (kcal/mol) | reaction energy (kcal/mol) | kind |
|---|---|---|---|
| C=C1C(=N)[C@@H](O)[C@H](C)[C@H]1C | 46.2 ± 0.7 | -19.0 ± 0.7 |  |
| C/C=C(/C)C(=N)O/C=C/C | 47.5 ± 0.7 | -3.7 ± 0.7 | [3,3] sigmatropic shift |
| C[C@H]1CO[C@@](C)(C#N)[C@@H]1C | 48.7 ± 0.7 | -25.5 ± 0.7 |  |
| CC1=C(C)C(C)COC1=N | 58.0 ± 0.7 | -26.7 ± 0.7 |  |
| C/C=C(/C)C=N.C=CC=O | 58.7 ± 0.8 | 13.6 ± 0.7 |  |
| C=CC(C)C=O.CC#CN | 64.0 ± 0.7 | 36.8 ± 0.7 |  |
| CC(=C=N)C(C)/C(C)=C\O | 76.0 ± 0.7 | 5.6 ± 0.7 | [1,3] hydrogen shift |

* * *

Start: CC/C=C(/N)O.F/C=C1/OP1

| product | barrier (kcal/mol) | reaction energy (kcal/mol) | kind |
|---|---|---|---|
| CC[C@H](C(=N)O)[C@H](F)[C@@H]1OP1 | 27.9 ± 0.8 | -47.5 ± 0.8 | addition |
| CC[C@H]1[C@H](F)[C-]2P[O+]2[C@@]1(N)O | 29.8 ± 0.8 | 12.3 ± 0.8 | [3+2] cycloaddition |